Isomers by computed energy, kcal/mol (electronic energies, gas phase; best shapes found; ±0.6 kcal/mol)

| isomer | energy |
|---|---|
| CC1[C]SC(O)=C1 | 0 |
| CC1=[C-][S+]=C(O)C1 | 9 |
| CC1=[C-][SH+]C(=O)C1 | 15 |
| CC(=C=S)C[C]O | 21 |

| isomer | energy |
|---|---|
| C=C(C)C(=N)N[SiH3] | 0 |
| CC1CN/C1=N\[SiH3] | 11 |
| CC(C=N)/C=N/[SiH3] | 17 |
| CC(=C=N[SiH3])CN | 23 |
| CC1=C(N[SiH3])NC1 | 26 |

| isomer | energy |
|---|---|
| CC(=O)/C(=C\CC=N)CN | 0 |
| CC1=C(CN)C=CCNO1 | 37 |
| C=C1ONCCC=C1CN | 40 |
| CC12NCC1=CCCNO2 | 46 |

| isomer | energy |
|---|---|
| OC(=C=CCl)C1=CCC1 | 0 |
| OC(C#CCl)=C1CCC1 | 4 |
| OC(=C=CCl)[C@@]12C[C@@H]1C2 | 16 |
| Cl/C=C1/OC1=C1CCC1 | 19 |

| isomer | energy |
|---|---|
| C=C1[C@H]2CC[C@@]2(C)N1C | 0 |
| C#CN(C)C1(C)CCC1 | 19 |
| C=[C-][N+](=C)C1(C)CCC1 | 45 |

| isomer | energy |
|---|---|
| C=C1C=NC1(C)C | 0 |
| C=C=CN=C(C)C | 8 |
| C#CC(C)(C)N=C | 13 |
| C[C@]12C=N[C@@]1(C)C2 | 18 |
| CCC1=CN=C1C | 30 |
| CC1(C)N2[C@H]3C[C@]321 | 72 |

| isomer | energy |
|---|---|
| CO[C@H](N)[C@H](C)C#N | 0 |
| CN=C=CC(N)OC | 33 |
| C#CN(C)C(N)OC | 48 |

| isomer | energy |
|---|---|
| CC(=O)N[Si](C)(C)C | 0 |
| CC(=N)O[Si](C)(C)C | 3 |
| C=C(O)N[Si](C)(C)C | 25 |

| isomer | energy |
|---|---|
| CC(=C=S)CF | 0 |
| CC#CC(F)S | 13 |
| CC1=C(S)C1F | 19 |
| CC1(F)C=C1S | 21 |
| CC1=CC1(F)S | 23 |
| C/C([C]S)=C\F | 37 |

| isomer | energy |
|---|---|
| C=CC1NN=CP1C | 0 |
| C/C=C/[P+](C)=C\N=[N-] | 8 |
| C/P=C\N1CC=CN1 | 18 |
| C=C/C=[NH+]\[N-]/C=P/C | 28 |
| C=CC1NNC#P1C | 39 |